[R]C=CC(=O)OC with ozone ([3+2] cycloaddition): calculated barriers for 8 substituents R (gas phase, no zero-point energy; relative to separate molecules; lowest routes found; machine-learned potential, ±0.6 kcal/mol)

R = carboxymethyl: COC(=O)/C=C/CC(=O)O.O=[O+][O-] → COC(=O)[C@H]1OOO[C@@H]1CC(=O)O

R,barrier relative to R = H / kcal/mol,reaction energy / kcal/mol
dihydroxyboryl,-0.9,-53.6
methylsulfinyl,2.4,-49.5
2-furyl,2.1,-44.2
H,0.0,-51.1
acetyl,0.0,-49.9
carboxymethyl,0.5,-51.9
2-hydroxyethyl,0.7,-53.5
2-thienyl,-0.2,-46.9
(R = H: 3.3 kcal/mol)